Addition: 10 computed examples (electronic energies, gas phase; relative to separate molecules; closed-shell steps only; machine-learned potential, ±3 kJ/mol)

(barrier, reaction energy; kJ/mol)
- C/C(O)=C\C=N.CCC12CN1P2 → CC[C@]12CN1P2N/C=C\[C@H](C)O: 121, -112
- C=C([SiH3])C#N.SC=C=CCl → N=C=C([SiH3])CSC=C=CCl: 160, -14
- C=C(S)C#CS.NC/C(Cl)=C\O → C=C(S)C(=C=S)C(Cl)(CN)CO: 101, -144
- C=CC(=O)OC.CBC → COC(=O)CCB(C)C: 19, -139
- C=CO.COC(=O)/C=C\CCl → COC(=O)CC(CCl)CC=O: 101, -142
- COC(=O)/C=C/N.F → COC(=O)CC(N)F: 136, -50
- C=C/C=C\C(=O)OC.[SiH4] → C=CC/C=C(\OC)O[SiH3]: 271, -81
- COC(=O)/C=C/OC(F)(F)F.CP(C)C → COC(O)(/C=C/OC(F)(F)F)CP(C)C: 336, +27
- CO/C=C/C(=O)OC.Cl → CO/C(O)=C/C(Cl)OC: 55, +38
- COC(=O)/C=C\OC(C)=O.Cl → COC(=O)CC(Cl)OC(C)=O: 130, -82